Computed reactions, easiest found (electronic energies, gas phase; reactants and products apart; closed-shell steps only; from a machine-learned potential)

CC#CC(F)(NNC)ON
- CC#C/C(=N/NC)ON.F: activation energy 41 ± 1 kcal/mol, energy change +7 ± 1 kcal/mol  (loss of hydrogen fluoride)
- CC=C=C(F)NNC.N=O: activation energy 58 ± 1 kcal/mol, energy change +35 ± 2 kcal/mol
- C=N.CC#CC(N)(F)ON: activation energy 89 ± 1 kcal/mol, energy change -5 ± 1 kcal/mol

COCCCC(Br)C(N)=O
- COCCCC(Br)C(=N)O: activation energy 48 ± 1 kcal/mol, energy change +13 ± 1 kcal/mol  ([1,3] hydrogen shift)
- Br.COCC/C=C/C(N)=O: activation energy 54 ± 1 kcal/mol, energy change +19 ± 1 kcal/mol  (loss of hydrogen bromide)
- CO[C@H]1CC[C@H](Br)[C@@]1(N)O: activation energy 85 ± 1 kcal/mol, energy change +7 ± 1 kcal/mol
- COCCCCBr.N=C=O: activation energy 87 ± 1 kcal/mol, energy change +16 ± 1 kcal/mol  (loss of isocyanic acid)
- C=O.CCCC(Br)C(N)=O: activation energy 90 ± 2 kcal/mol, energy change +10 ± 1 kcal/mol  (loss of formaldehyde)
- C.NC(=O)C(Br)CCC=O: activation energy 92 ± 2 kcal/mol, energy change +1 ± 1 kcal/mol  (loss of methane)

COC=N.O=c1o[nH]cc1O
- CO[C@H](N)[C@H]1NOC(=O)C1=O: activation energy 21 ± 1 kcal/mol, energy change -8 ± 1 kcal/mol  (addition)
- CO[C@H](N)[C@@H]1NOC(=O)C1=O: activation energy 24 ± 1 kcal/mol, energy change -7 ± 1 kcal/mol  (addition)
- COC(N)n1cc(O)c(=O)o1: activation energy 29 ± 1 kcal/mol, energy change -13 ± 1 kcal/mol  (addition)

NC(N)=CCF.SSCC1CO1
- COC(CSS)N/C(N)=C\CF: activation energy 84 ± 1 kcal/mol, energy change -25 ± 1 kcal/mol